Loss of ammonia: 10 computed examples (gas phase, electronic energies; products apart; closed-shell steps only; ±3 kJ/mol)

(reaction energy; kJ/mol)
CO/C=C\[C@@H](F)[C@@H](N)O → CO/C=C\C(F)C=O.N: 59
COCNC(C)(N)P(C)C → COC/N=C(/C)P(C)C.N: 58
COCNC(C)(N)P(C)C → COC/N=C(\C)P(C)C.N: 62
C=C=C(C)C(N)N → C=C=C(C)C=N.N: 38
N/N=C/[C@@H](O)[C@@H]1CCO1 → N.N#C[C@@H](O)[C@@H]1CCO1: -68
NCC1C=CCP1 → C=C1C=CCP1.N: 45
CC(O)CSCN → CC1CSCO1.N: 23
COCNC(C)(N)P(C)C → C=C(NCOC)P(C)C.N: 63
NO[C@@H]1CN1[C@H](S)CO → N.O=C1CN1C(S)CO: -128
COC1(N)COC1 → COC1=COC1.N: 108